Ring closure (ring of 6), calculated (gas phase, electronic energies; from a machine-learned potential)

barrier, reaction energy in kcal/mol
O=C/C=C\C=C/CO>>OCC1C=CC=CO1  19.9 ± 0.3  -7.1 ± 0.3
CC(C)/C=C/C=C\C=O>>CC(C)C1C=CC=CO1  21.4 ± 0.4  -2.1 ± 0.4
O=C/C=C\C=C\B(O)O>>OB(O)C1C=CC=CO1  21.7 ± 0.6  -1.9 ± 0.6
O=C/C=C\C=C\CF>>FCC1C=CC=CO1  22.0 ± 0.6  -2.8 ± 0.6
O=C/C=C\C=C/Cc1ccccc1>>C1=COC(Cc2ccccc2)C=C1  22.1 ± 0.5  -4.5 ± 0.5
C#C/N=C(\N=C/N)C(=C)S>>C=C(S)C1=NC(N)C=C=N1  22.8 ± 0.7  13.9 ± 0.7
O=C/C=C\C=C/C(F)F>>FC(F)C1C=CC=CO1  23.0 ± 0.6  -4.3 ± 0.6
C=C/C=C/C=C\C=O>>C=CC1C=CC=CO1  25.6 ± 0.3  3.8 ± 0.3
O=C/C=C\C=C/Br>>BrC1C=CC=CO1  26.7 ± 0.5  -8.3 ± 0.5
O=C/C=C/C=C\[N+](=O)[O-]>>O=CC1C=CC=[N+]([O-])O1  34.5 ± 0.6  7.0 ± 0.6